Calculated reactions (gas phase, electronic energies; relative to separate molecules)

product, barrier (eV)

Reactions of Br.C=CCCl
CC(Br)CCl	1.43 ± 0.02
ClCCCBr	1.65 ± 0.02
C=CCBr.Cl	2.09 ± 0.02

Reactions of Cl.NC(=O)/C=C/CCl
NC(O)(Cl)/C=C/CCl	0.66 ± 0.02
NC(=O)CC(Cl)CCl	1.69 ± 0.02
NC(=O)C(Cl)CCCl	1.79 ± 0.02

Reactions of Cl.[SiH3]/C=C\CCl
[SiH3]C(Cl)CCCl	1.70 ± 0.02

Reactions of Cl.N#Cc1ccc(/C=C/CCl)cc1
N#Cc1ccc(C(Cl)CCCl)cc1	1.66 ± 0.04
N#CC1=CC(Cl)/C(=C\CCCl)C=C1	1.71 ± 0.04
N#Cc1ccc(CC(Cl)CCl)cc1	1.82 ± 0.04
N#CC1=CC=C(/C=C/CCl)CC1Cl	2.19 ± 0.04
N#CC1=CC=C(/C=C/CCl)C(Cl)C1	2.21 ± 0.04
N#CC1=CC/C(=C/C(Cl)CCl)C=C1	2.32 ± 0.04

Reactions of Cl.N#C/C=C/CCl
N=C(Cl)/C=C/CCl	1.65 ± 0.02
N=C=CC(Cl)CCl	1.75 ± 0.02
N#CCC(Cl)CCl	1.91 ± 0.02
N#CC(Cl)CCCl	2.19 ± 0.02
ClCCC=C=NCl	2.65 ± 0.09

Reactions of Cl.ClC/C=C\C1CCC1
ClCCC(Cl)C1CCC1	1.44 ± 0.03
ClCC(Cl)CC1CCC1	1.63 ± 0.03
CCCC(Cl)/C=C\CCl	2.48 ± 0.03

Reactions of CC(C)/C=C\CCl.Cl
CC(C)C(Cl)CCCl	1.51 ± 0.02
CC(C)CC(Cl)CCl	1.60 ± 0.02

Reactions of CO/C=C\CCl.Cl
COC(Cl)CCCl	0.85 ± 0.02
COCC(Cl)CCl	1.88 ± 0.02